Isomers by computed energy, kJ/mol (electronic energies, gas phase; best shapes found; from a machine-learned potential, ±2 kJ/mol)

COC(C)(Br)C(=O)Br  0
COC(Br)(Br)C(C)=O  26
C=C(O)C(Br)(Br)OC  75